Ring closure (ring of 4), calculated barrier and reaction energy (gas phase, electronic energies; closed-shell steps only; from a machine-learned potential, ±0.6 kcal/mol)

barrier, reaction energy in kcal/mol
CC[CH+]CC(N)=O>>CCC1CC(=[NH2+])O1  3.2  -28.1
C=C[C@@](C)(N)[C@@]1(C)CC1=S>>C=C[C@@]1(C)[NH2+][C@]2([S-])C[C@]12C  19.0  +16.4
C=[O+]Cc1ccc(Cl)cc1>>Cl[C+]1C=CC2(C=C1)COC2  25.4  +21.0
S=C=C(S)/C=C/S>>S=C1C(S)=CC1S  26.7  -1.4
C=C1NCC(=O)C1=C=O>>O=C1CNC2=C1C(=O)C2  29.8  +10.6
C=C/C(C)=C/SS>>CC1=CCC1SS  40.6  +8.0
C=C(CC)N=C=N[SiH2]CC>>CC[SiH2]/N=C1/CC(CC)=N1  44.5  +14.5
C=C(CF)/C(C)=N/C>>CC1=C(CF)CN1C  46.3  +16.5
C=C(OC)/C(=C\C)CCC>>CCCC1=C(OC)CC1C  47.6  +6.5
C=C/C(=C\F)OCNC>>CNCOC1=CCC1F  49.3  +3.0
N/C(=C/F)C(=O)F>>NC1=C(F)OC1F  62.5  +35.6
C=C1C(=C)N(C)C1OC>>COC1C2=C(CC2)N1C  77.6  +47.4